Loss of hydrogen: 12 computed examples (electronic energies, gas phase; products apart; closed-shell steps only; from a machine-learned potential)

barrier, reaction energy in kcal/mol
CB([SiH3])[C@H](C)[C@@](C)(N)CF | CB1[SiH2]N[C@@](C)(CF)[C@H]1C.[H][H] | 53.7 ± 0.7 | -1.4 ± 0.7
C[C@H]1N=N[C@@H](S)CO1 | CC1=NN=C(S)CO1.[H][H] | 56.2 ± 0.6 | 15.9 ± 0.6
SCC1CCCN1 | [H][H].[S-]CC1=[NH+]CCC1 | 57.0 ± 0.5 | 40.4 ± 0.5
C=[N+](CCOC)[BH-](C)C | CB(C)N1CCOCC1.[H][H] | 59.8 ± 0.7 | -20.1 ± 0.6
C/C(Cl)=N/C(S)=C/O | C/C(Cl)=N/C(=S)C=O.[H][H] | 61.9 ± 0.6 | 24.6 ± 0.6
BN/C=N\CO | B/N=C\N=C/O.[H][H] | 67.2 ± 0.4 | 27.4 ± 0.4
BrC1=NCCC1 | BrC1=CCC=N1.[H][H] | 67.6 ± 0.4 | 36.2 ± 0.4
C/C(=N/N)C(Cl)Cl | CC(N=N)=C(Cl)Cl.[H][H] | 75.0 ± 0.5 | 40.5 ± 0.5
CNC(C)(C)C(C)O | CNC(C)(C)C(C)=O.[H][H] | 87.0 ± 0.6 | 19.8 ± 0.6
NCC(O)(CN)CO | NCC(O)(C=O)CN.[H][H] | 91.5 ± 0.6 | 26.6 ± 0.6
N=CCCBr | N#CCCBr.[H][H] | 100.9 ± 0.4 | 16.8 ± 0.3
C=C(O)BOC | C=C1BOCO1.[H][H] | 107.7 ± 0.4 | 24.1 ± 0.4